Computed reactions, easiest found (electronic energies, gas phase; reactants and products apart; closed-shell steps only; from a machine-learned potential, ±0.02 eV)

CCNC(O)(CBr)SCO
  CCNC(=O)CBr.OCS   Ea = 1.23 eV; ΔE = -0.20 eV
  CC/N=C(/CBr)SCO.O   Ea = 2.16 eV; ΔE = 0.35 eV  (loss of water)
  CBr.CCNC(=O)SCO   Ea = 2.60 eV; ΔE = -0.42 eV  (loss of bromomethane)
  C=C.NC(O)(CBr)SCO   Ea = 3.35 eV; ΔE = 0.86 eV  (loss of ethylene)

C=C/N=C/O.CCN=O
  C=CN(C=O)N(O)CC   Ea = 0.65 eV; ΔE = -0.64 eV  (addition)
  C/C=N/OCC/N=C/O   Ea = 1.49 eV; ΔE = -1.28 eV  (addition)

CNC(CP)CS
  CN.P/C=C/CS   Ea = 2.69 eV; ΔE = 0.86 eV  (loss of methylamine)
  C=S.CNCCP   Ea = 3.22 eV; ΔE = 1.22 eV
  C=C(CP)NC.S   Ea = 3.25 eV; ΔE = 0.55 eV  (loss of hydrogen sulfide)
  CNC(C=S)CP.[H][H]   Ea = 3.52 eV; ΔE = 1.51 eV  (loss of hydrogen)
  CN/C=C\S.CP   Ea = 3.68 eV; ΔE = 0.70 eV
  C/N=C/CS.CP   Ea = 4.97 eV; ΔE = 0.63 eV